C=CC(=O)CCC with 6 partners: lowest computed barriers found (gas phase, no zero-point energy; relative to separate molecules; closed-shell steps only)

| partner | products | barrier (kcal/mol) | reaction energy (kcal/mol) |
|---|---|---|---|
| ozone | CCCC(=O)C1COOO1 | 1.9 ± 0.5 | -54.1 ± 0.4 |
| hydrogen peroxide | CCC/C(O)=C/COO | 22.6 ± 0.4 | -9.5 ± 0.4 |
| water | CCC/C(O)=C/CO | 26.4 ± 0.3 | -3.9 ± 0.3 |
| aniline | CCCC(=O)[C@H]1C[C@H]2C=C[C@@H]1C(N)=C2 | 29.8 ± 1.0 | 1.7 ± 1.0 |
| 2-methoxybutadiene | C=CC1(CCC)CC=C(OC)CO1 | 35.2 ± 0.6 | -17.4 ± 0.5 |
| boron trifluoride | CCCC1C/C1=[O+]/[B-](F)(F)F | 92.8 ± 0.8 | 13.2 ± 0.8 |